Easiest reactions found, calculated (electronic energies, gas phase; relative to separate molecules; products apart, ions in contact; closed-shell steps only)

{
 "reactant": "CC[S+]1[BH2-]C2OCOC21OCl",
 "reactions_kcal_mol": [
  {
   "product": "CCS[BH2-]C1OCO/C1=[O+]\\Cl",
   "barrier": 17.3,
   "reaction_energy": 14.9,
   "error": 0.8,
   "type": "ring opening"
  },
  {
   "product": "CC[S+]1[BH2-]C(Cl)OCOC1=O",
   "barrier": 37.0,
   "reaction_energy": -53.1,
   "error": 2.2
  },
  {
   "product": "C=C.ClOC12OCOC1[BH2-][SH+]2",
   "barrier": 69.6,
   "reaction_energy": 31.1,
   "error": 0.8,
   "type": "loss of ethylene"
  }
 ]
}

---

{
 "reactant": "NNC(N)C(O)=C=C=C=O",
 "reactions_kcal_mol": [
  {
   "product": "NNC(N)C(=O)C#CC=O",
   "barrier": 47.3,
   "reaction_energy": -14.2,
   "error": 0.7,
   "type": "[1,5] hydrogen shift"
  },
  {
   "product": "NNC(N)C(=O)C=C=C=O",
   "barrier": 52.2,
   "reaction_energy": -16.3,
   "error": 2.1,
   "type": "[1,3] hydrogen shift"
  },
  {
   "product": "N[C@H]1[C@H](O)C#CC(=O)N1N",
   "barrier": 58.5,
   "reaction_energy": 1.9,
   "error": 0.7
  },
  {
   "product": "N[N-]C([NH3+])C(O)=C=C=C=O",
   "barrier": 59.8,
   "reaction_energy": 35.9,
   "error": 0.7,
   "type": "[1,3] hydrogen shift"
  }
 ]
}

---

{
 "reactant": "C=CNC(=O)C(F)=C=O",
 "reactions_kcal_mol": [
  {
   "product": "O=C1[NH+]=CCC([O-])=C1F",
   "barrier": 16.5,
   "reaction_energy": -2.8,
   "error": 0.6,
   "type": "ring closure (ring of 6)"
  },
  {
   "product": "C=C/N=C(/O)C(F)=C=O",
   "barrier": 49.8,
   "reaction_energy": 16.4,
   "error": 0.6,
   "type": "[1,3] hydrogen shift"
  },
  {
   "product": "C=CN1C(=O)C(F)C1=O",
   "barrier": 64.0,
   "reaction_energy": -15.0,
   "error": 0.6
  },
  {
   "product": "C/C=N/C(=O)C(F)=C=O",
   "barrier": 72.9,
   "reaction_energy": 2.4,
   "error": 0.6,
   "type": "[1,3] hydrogen shift"
  },
  {
   "product": "C=CN=C=O.OC#CF",
   "barrier": 72.9,
   "reaction_energy": 60.5,
   "error": 0.7
  }
 ]
}

---

{
 "reactant": "NC(=O)C(=O)[C@]1(Br)C[C@H]1N",
 "reactions_kcal_mol": [
  {
   "product": "NC(=O)C1=C(Br)CC(N)O1",
   "barrier": 23.6,
   "reaction_energy": -13.3,
   "error": 0.7,
   "type": "[1,3] shift of a group"
  },
  {
   "product": "C=C(C=[NH2+])C(=O)C(N)=O.[Br-]",
   "barrier": 26.9,
   "reaction_energy": -2.7,
   "error": 0.7,
   "type": "loss of bromide"
  }
 ]
}

---

{
 "reactant": "NC1C(F)=C1Br.O=C1CNCO1",
 "reactions_kcal_mol": [
  {
   "product": "O[C@]1(N[C@@H]2C(F)=C2Br)CNCO1",
   "barrier": 43.2,
   "reaction_energy": -2.7,
   "error": 0.9,
   "type": "addition"
  },
  {
   "product": "NC1=C(Br)[C@]1(F)O[C@H]1CNCO1",
   "barrier": 44.0,
   "reaction_energy": -15.9,
   "error": 0.8,
   "type": "addition"
  }
 ]
}

---

{
 "reactant": "C=C=C=C(N)[Si](N)(O)CO",
 "reactions_kcal_mol": [
  {
   "product": "CC#CC(=[NH2+])[Si](N)([O-])CO",
   "barrier": 38.0,
   "reaction_energy": 13.2,
   "error": 0.7,
   "type": "[1,6] hydrogen shift"
  },
  {
   "product": "CC#CC(=N)[Si](N)(O)CO",
   "barrier": 52.0,
   "reaction_energy": -7.6,
   "error": 0.7,
   "type": "[1,5] hydrogen shift"
  },
  {
   "product": "C=CC(=C=N)[Si](N)(O)CO",
   "barrier": 66.8,
   "reaction_energy": -18.7,
   "error": 0.8
  }
 ]
}